Computed activation energies (electronic energies, gas phase; closed-shell steps only; from a machine-learned potential)

C[N:1]([CH3:2])[O:3]CF → C[N:1]=[CH2:2].FC[OH:3] (fragmentation): broken N1–O3, C2–H4; formed O3–H4; barrier 239 ± 2 kJ/mol

C[N:1](C)[O:2][CH2:3][F:4] → C[N:1](C)[CH2:3][O:2][F:4] (rearrangement): broken N1–O2, C3–F4; formed N1–C3, O2–F4; barrier 311 ± 2 kJ/mol

C[C@@H]1C[S:1][C@@:2]2([NH2:3])C[C@@H]12 → C[C@H](C[SH:1])[C@@H]1C[C:2]1=[NH:3] (rearrangement): broken S1–C2, N3–H4; formed S1–H4; barrier 240 ± 2 kJ/mol

C[C@@H]1CS[C@@:1]2(N)[CH2:2][C@@H:3]12 → CC1CS[C:1](N)=[CH:2][CH2:3]1 (rearrangement): broken C1–C3, C2–H4; formed C3–H4; barrier 347 ± 2 kJ/mol

CO[C:2](C(C)/[C:3](=N\[CH3:4])OC)=[CH2:1] → CO[C@:2]1([CH3:1])[C@@H](C)[C@:3]1(N=[CH2:4])OC (rearrangement): broken C4–H5; formed C1–H5, C2–C3; barrier 225 ± 3 kJ/mol

CO[C:2](C(C)/[C:3](=N\[CH3:4])OC)=[CH2:1] → CO[C@H:2]1[C@H](C)[C@@:3](N=[CH2:4])(OC)[CH2:1]1 (rearrangement): broken C4–H5; formed C1–C3, C2–H5; barrier 285 ± 9 kJ/mol

FC#C/[N:2]=C/[NH2:1] → FC#C[NH:2]C=[NH:1] ([1,3] hydrogen shift): broken N1–H3; formed N2–H3; barrier 200 ± 2 kJ/mol

N/[CH:1]=[N:2]/C#[C:3]F → N/[CH:1]=[C:3](/F)C#[N:2] ([1,3] shift of a group): broken C1–N2; formed C1–C3; barrier 223 ± 2 kJ/mol

F[C:2]#C/N=C/[NH2:1] → F[CH:2]=C=NC=[NH:1] ([1,5] hydrogen shift): broken N1–H3; formed C2–H3; barrier 329 ± 2 kJ/mol

CC1CSC([C:2](C)(C)[SH:3])=C1[CH3:1] → CC1CSC(=[C:2](C)C)C1=[CH2:1].[SH2:3] (loss of hydrogen sulfide): broken C1–H4, C2–S3; formed S3–H4; barrier 204 ± 3 kJ/mol

CC1CS[C:2](C(C)(C)[SH:3])=C1[CH3:1] → C[C@@H]1CS[C@@H:2](C(C)(C)[SH:3])C1=[CH2:1] (rearrangement): broken C1–H4, S3–H5; formed C2–H5, S3–H4; barrier 251 ± 9 kJ/mol

CC1=C(C(C)(C)S)[S:1]C[CH:2]1C → CC1=C(C(C)(C)S)[SH+:1]C[C-:2]1C (hydrogen shift): broken C2–H3; formed S1–H3; barrier 261 ± 3 kJ/mol

CC1=C([C:1](C)([CH3:2])[SH:3])SCC1C → CC1=C([C:1](C)=[S:3])SCC1C.[CH4:2] (loss of methane): broken C1–C2, S3–H4; formed C2–H4; barrier 326 ± 9 kJ/mol

CC1=C(C(C)(C)S)[S:1][CH2:2][CH:3]1C → CC(C(C(C)(C)S)=[S:1])=[C:3](C)[CH3:2] (rearrangement): broken S1–C2, C3–H4; formed C2–H4; barrier 335 ± 3 kJ/mol

CC(=C=O)C([O:3][CH2:2][CH3:1])=[O:4] → CC(=C=O)C(=[O:3])[OH:4].[CH2:1]=[CH2:2] (loss of ethylene): broken C1–H5, C2–O3; formed O4–H5; barrier 223 ± 2 kJ/mol

CCOC(C([CH3:2])=[C:3]=O)=[O:1] → CCO/C(=C1/[CH2:2][C:3]1=O)[OH:1] (rearrangement): broken C2–H4; formed O1–H4, C2–C3; barrier 288 ± 2 kJ/mol

CC(=C=O)[C:4](=O)[O:3][CH2:2][CH3:1] → CC(=C=O)[C:4](=O)[CH3:1].[CH2:2]=[O:3] (loss of formaldehyde): broken C1–C2, O3–C4; formed C1–C4; barrier 428 ± 2 kJ/mol